Easiest reactions found, calculated (gas phase, electronic energies; products in contact)

reaction, barrier, reaction energy (kcal/mol)
CC(=O)[C@H]([O-])[C@H]1CO1 -> C=C([O-])[C@H](O)[C@H]1CO1 | 16.9 ± 0.4 | -9.4 ± 0.3
CC(=O)[C@H]([O-])[C@H]1CO1 -> CC(=O)[C@@H]1O[C@H]1C[O-] | 18.7 ± 0.3 | +6.2 ± 0.3
CC(=O)[C@H]([O-])[C@H]1CO1 -> C[C@]([O-])(C=O)[C@H]1CO1 | 21.0 ± 0.3 | +0.5 ± 0.3
CC(=O)[C@H]([O-])[C@H]1CO1 -> CC(=O)[C@H](O)[C@H]1[CH-]O1 | 21.9 ± 0.3 | +20.4 ± 0.3
CC(=O)[C@H]([O-])[C@H]1CO1 -> CC(=O)[C@@H]1OC[C@H]1[O-] | 31.9 ± 0.4 | -6.1 ± 0.3
CC(=O)[C@H]([O-])[C@H]1CO1 -> CC(=O)C(O)[C-]1CO1 | 36.3 ± 0.3 | +21.4 ± 0.4
CC(=O)[C@H]([O-])[C@H]1CO1 -> C=C[O-].CC(=O)C=O | 42.5 ± 2.0 | -20.8 ± 0.4
CC(=O)C([O-])C(=O)O -> CC(=O)[C@H]1O[C@]1([O-])O | 10.2 ± 0.3 | +9.7 ± 0.3
CC(=O)C([O-])C(=O)O -> C=C([O-])C(O)C(=O)O | 16.6 ± 0.3 | -8.2 ± 0.3
CC(=O)C([O-])C(=O)O -> CC(=O)/C(O)=C(/[O-])O | 44.9 ± 0.4 | -29.3 ± 0.3
O=C(O)CCC(=O)C[O-] -> O=C(CO)C/C=C(\[O-])O | 1.9 ± 0.4 | -9.5 ± 0.4
O=C(O)CCC(=O)C[O-] -> O=C1CCOC1.O=[C-]O | 48.2 ± 0.5 | +26.6 ± 0.4